Computed activation energies (electronic energies, gas phase; relative to the pair in contact; from a machine-learned potential, ±2 kJ/mol)

From C#CCCN=C=N.[NH4+]
1. C#CCCN=C=[NH2+].N; barrier 7 kJ/mol

From N=C=NC[SiH3].[NH4+]
1. N.[NH2+]=C=NC[SiH3]; barrier 5 kJ/mol
2. N=C=NC[SiH2][NH3+].[H][H]; barrier 224 kJ/mol

From CN(C)CN=C=N.[NH4+]
1. CN(C)CN=C=[NH2+].N; barrier 8 kJ/mol
2. CN(C)CNC#[NH+].N; barrier 20 kJ/mol
3. C[NH+](C)CNC#N.N; barrier 120 kJ/mol
4. C[N+](C)=C/N=C/N.N; barrier 205 kJ/mol